Computed reactions and their energies (gas phase, electronic energies; reactants and products apart; from a machine-learned potential, ±0.7 kcal/mol)

Start: CC1=CC=C=NC1(C)CBr

| product | reaction energy (kcal/mol) | kind |
|---|---|---|
| CC(/C=C\C#N)=C(\C)CBr | -43.1 | ring opening |
| C=C(CBr)C(C)/C=C\C#N | -39.7 |  |


Start: CC1COB1N.CC=C=NC

| product | reaction energy (kcal/mol) | kind |
|---|---|---|
| CC/C(=N/C)NB1OCC1C | -31.4 | addition |


Start: C=NC#CC(=O)OCC

| product | reaction energy (kcal/mol) | kind |
|---|---|---|
| C=C.C=NC#CC(=O)O | 18.6 | loss of ethylene |
| CCOC1=C=C=NCO1 | 48.0 | ring closure (ring of 6) |
| CCOCN=C=C=C=O | -0.8 | [1,5] shift of a group |
| CCOC(O)=C=C1C=N1 | 46.1 |  |


Start: CCC(C)(C)NC#CC#CCl

| product | reaction energy (kcal/mol) | kind |
|---|---|---|
| CC=C(C)C.N=C=CC#CCl | 12.3 |  |
| C=C(C)CC.N=C=CC#CCl | 13.3 |  |
| CCC(C)(C)N1C=C1C#CCl | 40.3 |  |
| C.CC/C(C)=N/C#CC#CCl | 12.6 | loss of methane |
| C.C/C=C(\C)NC#CC#CCl | 19.2 | loss of methane |